Loss of hydrogen fluoride, calculated (gas phase, electronic energies; products apart; closed-shell steps only; from a machine-learned potential, ±3 kJ/mol)

reaction energy, barrier in kJ/mol
C[C@@]1(F)CCC[C@]1(N)SS>>C=C1CCCC1(N)SS.F  68  244
CC(C)C=C=CF>>C#CC=C(C)C.F  14  289
FCC1CC=NCC1>>C=C1CC=NCC1.F  48  270
C[C@@H]1C(O)=C(F)CCB[Si@@H]1O>>C[C@@H]1C(O)=C=CCB[Si@@H]1O.F  140  328
FCC=C=CC1CCC1>>C=C=C=CC1CCC1.F  78  305
C#CC(=C)/C(C(C)=O)=C(/N)F>>C#CC(=C)C(=C=N)C(C)=O.F  104  268